Calculated relative energies of isomers, kcal/mol (gas phase, no zero-point energy; best shapes found; from a machine-learned potential, ±0.8 kcal/mol)

| isomer | energy |
|---|---|
| C[C@@]1(N)CC[C@H](F)C(=O)C1=O | 0.0 |
| C[C@]12CC[C@H](F)[C@](O)(N1)C2=O | 10.6 |
| CC(N)(C/C=C/F)C(=O)C=O | 22.8 |
| CC(=N)CCC(F)C(O)=C=O | 24.7 |
| C=CC(F)C(=O)/C([O-])=C(/C)[NH3+] | 44.4 |